Loss of water: 5 computed examples (electronic energies, gas phase; products apart; closed-shell steps only; ±0.6 kcal/mol)

(reaction energy, barrier; kcal/mol)
CN/C=C(\CO)CP(C)[SiH3] → C=C(/C=N/C)CP(C)[SiH3].O: 4.3, 38.9
N=CC(O)(O)C(=S)CS → N=CC(=O)C(=S)CS.O: 9.8, 44.9
C#CCC(=C)C(C)(N)O → C#CCC(=C)C(C)=N.O: 7.8, 54.1
C#C[C@@](CCl)(C(C)=O)[C@@H](N)O → C#CC(C=N)(CCl)C(C)=O.O: 13.9, 63.7
C=C(O)CCCNO → C=C=CCCNO.O: 29.4, 86.2